[1,4] hydrogen shift, calculated barrier (electronic energies, gas phase; closed-shell steps only; from a machine-learned potential)

(barrier; kJ/mol)
CN1[C@H]2[C@@](N)(O)[C@]21C>>C[NH+]1C2C(N)([O-])C21C  103 ± 2
C=C1C(=C=O)CCN1S>>CC1=[N+]([S-])CCC1=C=O  95 ± 3
CN1C=C(Cl)N=C(Cl)C1>>C=[N+]1[CH-]C(Cl)=NC(Cl)C1  267 ± 3
OC=C=S>>[O-]C=C=[SH+]  195 ± 9
C=C1C(Br)=C(C)C(C)N1C>>C=[N+]1[C-](C)C(Br)=C(C)C1C  211 ± 3
CN/N=C(\S)CCO>>C/N=N/[C-]([SH2+])CCO  255 ± 2
CC(=C=S)C#CN(C)S>>CC(=C=S)C=C=[N+](C)[S-]  156 ± 3
C#CN=C=C=C1OC(F)NS1>>C#CN=C=CC1=[S+][N-]C(F)O1  376 ± 9
C=CC(=C=S)NC(C)(C)O>>C/C=C(/C#[S+])[N-]C(C)(C)O  244 ± 3
C=C(CCCC)OP>>CCCC/C(C)=[O+]/[PH-]  176 ± 2
C=C1O[C@H](C)C[C@H]1C>>CC1=[O+][C-](C)CC1C  347 ± 2
CC#C/C(=C/C)SC>>C=[S+][C-](C#CC)CC  332 ± 9